Easiest reactions found, calculated (gas phase, electronic energies; reactants and products apart; closed-shell steps only; from a machine-learned potential)

CC(C)OC=S.CC1(NO)CC1
- CC(C)O.CC1(N(O)C=S)CC1: barrier 45 ± 1 kcal/mol, energy change -9 ± 1 kcal/mol
- CC(C)OCSONC1(C)CC1: barrier 70 ± 1 kcal/mol, energy change 8 ± 1 kcal/mol  (addition)
C#CCCOCOCCO
- C#CCCOCO.C=CO: barrier 75 ± 1 kcal/mol, energy change 11 ± 1 kcal/mol
- C#CCCOCOC=C.O: barrier 76 ± 1 kcal/mol, energy change 9 ± 1 kcal/mol  (loss of water)
- C#CCCOC=O.CCO: barrier 91 ± 1 kcal/mol, energy change -13 ± 1 kcal/mol  (loss of ethanol)
- C#CCCOCOC.C=O: barrier 97 ± 1 kcal/mol, energy change 21 ± 1 kcal/mol  (loss of formaldehyde)
C[C@H](P)[C@H](Cl)C(C)(C)N
- C=C(C)[C@@H](Cl)[C@H](C)P.N: barrier 72 ± 1 kcal/mol, energy change 13 ± 1 kcal/mol  (loss of ammonia)
- CC(C)=N.CC(P)CCl: barrier 96 ± 1 kcal/mol, energy change 13 ± 1 kcal/mol
PCSC1(CS)CCCC1
- SCC1([PH2]2CS2)CCCC1: barrier 69 ± 1 kcal/mol, energy change 19 ± 1 kcal/mol
- C=S.PCSC1CCCC1: barrier 80 ± 1 kcal/mol, energy change 28 ± 1 kcal/mol
- PCSC1(S)CCCCC1: barrier 86 ± 1 kcal/mol, energy change -6 ± 1 kcal/mol
- PCS[C@H]1CCC[C@H]1CS: barrier 86 ± 1 kcal/mol, energy change 0 ± 1 kcal/mol
CCCCC(=C=O)C(C)Cl
- C/C=C(/CCCC)C(=O)Cl: barrier 33 ± 1 kcal/mol, energy change -10 ± 1 kcal/mol  ([1,3] shift of a group)
- C=CC(=C=O)CCCC.Cl: barrier 37 ± 1 kcal/mol, energy change 17 ± 1 kcal/mol  (loss of hydrogen chloride)
- C=CCl.CCCCC#CO: barrier 76 ± 1 kcal/mol, energy change 58 ± 1 kcal/mol
- CCCC[C@H]1C(=O)C[C@H]1Cl: barrier 79 ± 1 kcal/mol, energy change 0 ± 1 kcal/mol
- CCC(=O)C1(C(C)Cl)CC1: barrier 81 ± 1 kcal/mol, energy change -2 ± 1 kcal/mol
- C=CCC.CC(Cl)C=C=O: barrier 94 ± 1 kcal/mol, energy change 25 ± 1 kcal/mol
CC1=C(F)SCCC1CF
- C=C[C@H](CF)[C@H](C)C(F)=S: barrier 74 ± 1 kcal/mol, energy change 14 ± 1 kcal/mol
- CC1=C(F)S[C@H](C)[C@H]1CF: barrier 84 ± 1 kcal/mol, energy change -1 ± 1 kcal/mol
- C=CSC(F)/C(C)=C\CF: barrier 96 ± 1 kcal/mol, energy change 24 ± 1 kcal/mol
ClCCOCOCC1CC1
- C=COCOCC1CC1.Cl: barrier 66 ± 1 kcal/mol, energy change 17 ± 1 kcal/mol  (loss of hydrogen chloride)
- C=C(C)COCOCCCl: barrier 68 ± 2 kcal/mol, energy change -10 ± 1 kcal/mol
- COCC1CC1.O=CCCl: barrier 73 ± 1 kcal/mol, energy change 12 ± 1 kcal/mol
- CC/C=C/OCOCCCl: barrier 78 ± 2 kcal/mol, energy change -10 ± 1 kcal/mol
- CC/C=C\OCOCCCl: barrier 80 ± 2 kcal/mol, energy change -12 ± 1 kcal/mol
C=C1OC(C)N(C)N=C1NN
- C=C1OC(C)N(C)N/C1=N/N: barrier 55 ± 1 kcal/mol, energy change 7 ± 1 kcal/mol  ([1,3] hydrogen shift)
- CC1=C(N=[NH2+])[N-]N(C)C(C)O1: barrier 69 ± 2 kcal/mol, energy change 24 ± 2 kcal/mol  ([1,4] hydrogen shift)
- C=C=C(/N=N/C)NN.CC=O: barrier 71 ± 1 kcal/mol, energy change 50 ± 1 kcal/mol  (retro-[4+2] cycloaddition)
- C=NC(C)OC(=C)C(=N)NN: barrier 75 ± 1 kcal/mol, energy change -3 ± 1 kcal/mol